Computed reactant, transition state and product (gas phase, electronic energies; from a machine-learned potential, ±2 kJ/mol)

CC[C@H](C)[C@H](Cl)[SiH2]O → CC[C@H](C)C[Si@@H](O)Cl

21
reactant, positions in Å
C -1.839 1.544 -1.244
C -1.144 0.888 -0.057
C 0.339 0.597 -0.304
C 0.544 -0.403 -1.434
C 0.973 0.143 1.011
Cl 2.784 0.090 0.861
Si 0.541 -1.545 1.739
O 1.181 -2.764 0.856
H -1.864 0.884 -2.109
H -2.868 1.796 -0.994
H -1.329 2.462 -1.536
H -1.239 1.540 0.815
H -1.657 -0.044 0.194
H 0.823 1.540 -0.582
H 0.201 0.008 -2.381
H -0.006 -1.326 -1.245
H 1.598 -0.656 -1.543
H 0.792 0.904 1.772
H -0.913 -1.773 1.746
H 1.057 -1.528 3.121
H 2.116 -2.692 0.658

21
transition state, 198 kJ/mol above the reactant
C -1.908 1.593 -1.368
C -1.358 0.932 -0.114
C 0.143 0.574 -0.239
C 0.435 -0.424 -1.346
C 0.619 0.154 1.094
Cl 3.168 -0.390 1.069
Si 1.162 -1.452 1.714
O 1.372 -2.770 0.780
H -1.881 0.921 -2.223
H -2.944 1.890 -1.215
H -1.336 2.486 -1.622
H -1.495 1.600 0.739
H -1.911 0.018 0.109
H 0.666 1.519 -0.433
H 0.148 -0.018 -2.314
H -0.114 -1.351 -1.181
H 1.497 -0.657 -1.374
H 0.459 0.903 1.875
H -0.425 -1.515 1.834
H 1.527 -1.502 3.130
H 2.263 -2.847 0.431

21
product, -177 kJ/mol relative to the reactant
C -1.644 1.892 -1.395
C -1.423 1.024 -0.162
C -0.068 0.318 -0.133
C 0.069 -0.692 -1.267
C 0.141 -0.350 1.233
Cl 3.298 -0.032 0.773
Si 1.768 -1.169 1.549
O 1.763 -2.641 0.845
H -1.652 1.301 -2.309
H -2.595 2.418 -1.336
H -0.854 2.637 -1.485
H -1.509 1.649 0.730
H -2.214 0.271 -0.089
H 0.707 1.081 -0.259
H -0.079 -0.221 -2.238
H -0.669 -1.489 -1.159
H 1.055 -1.156 -1.272
H 0.006 0.391 2.027
H -0.633 -1.110 1.394
H 2.067 -1.283 2.986
H 2.553 -3.177 0.910

Changing bonds at start, saddle and product (Å; atoms numbered as listed): C5–Cl6 1.82, 2.61, 3.21; Si7–H19 1.47, 1.59, 2.41; C5–H19 2.79, 2.10, 1.10; Cl6–Si7 2.91, 2.36, 2.06


O=C(O)CC(=O)O → C=C(O)O.O=C=O (loss of carbon dioxide)

11
reactant, positions in Å
O -0.249 2.422 -1.004
C -0.531 1.312 -0.650
O -1.785 0.864 -0.640
C 0.570 0.344 -0.232
C 0.165 -0.893 0.514
O -0.956 -1.346 0.573
O 1.206 -1.478 1.108
H -1.799 -0.034 -0.261
H 1.310 0.896 0.341
H 1.074 0.020 -1.145
H 0.875 -2.273 1.547

11
transition state, 137 kJ/mol above the reactant
O 2.026 0.085 1.630
C 1.416 -0.452 0.765
O 1.233 -1.513 0.190
C 0.401 0.883 -0.176
C -0.833 0.263 -0.330
O -0.962 -0.918 -0.861
O -1.932 0.790 0.163
H -0.071 -1.367 -0.695
H 0.407 1.818 0.361
H 1.064 0.809 -1.027
H -2.631 0.123 0.123

11
product, +63 kJ/mol relative to the reactant
O 2.359 -0.494 1.997
C 1.978 -1.097 1.088
O 1.610 -1.717 0.174
C 0.146 1.208 -0.436
C -0.960 0.468 -0.361
O -1.093 -0.826 -0.739
O -2.126 0.945 0.110
H -0.218 -1.208 -0.858
H 0.130 2.223 -0.083
H 1.034 0.813 -0.900
H -2.742 0.209 0.152

Bond lengths, start to saddle to product (Å; atoms in order): C4–C5 1.50, 1.39, 1.33; O7–H11 0.97, 0.97, 0.96; O1–H11 5.46, 4.90, 5.47


C[C+](C)C.O=C(O)CC(F)(F)F → CC(C)COC(=[OH+])CC(F)(F)F (addition)

24
reactant, positions in Å
C 1.588 0.403 2.286
C 1.305 1.279 1.095
O 0.557 1.019 0.178
O 2.009 2.400 1.173
C 0.683 -0.795 2.386
F -0.607 -0.437 2.449
F 0.809 -1.610 1.325
F 0.961 -1.503 3.468
H 2.620 0.056 2.227
H 1.494 0.990 3.197
H 1.825 2.940 0.392
C -1.906 -0.965 -0.549
C -0.972 -0.379 -1.492
C -1.286 0.903 -2.114
C 0.211 -1.127 -1.898
H -1.581 -0.521 0.407
H -1.809 -2.042 -0.451
H -2.930 -0.636 -0.712
H -1.978 1.495 -1.522
H -1.816 0.616 -3.037
H -0.400 1.458 -2.401
H 0.569 -1.775 -1.103
H -0.167 -1.794 -2.690
H 0.993 -0.506 -2.317

24
transition state, 95 kJ/mol above the reactant
C 1.409 0.739 2.332
C 1.035 1.487 1.085
O 0.183 1.112 0.301
O 1.737 2.594 0.959
C 0.698 -0.586 2.476
F -0.624 -0.435 2.550
F 0.954 -1.393 1.437
F 1.107 -1.199 3.576
H 2.484 0.566 2.331
H 1.181 1.360 3.197
H 1.460 3.082 0.172
C -2.008 -1.131 -0.822
C -0.930 -0.485 -1.661
C -0.733 0.905 -1.544
C 0.254 -1.350 -2.028
H -1.585 -1.362 0.154
H -2.339 -2.058 -1.281
H -2.866 -0.477 -0.684
H -1.547 1.532 -1.209
H -1.417 -0.084 -2.652
H 0.080 1.372 -2.084
H 0.762 -1.633 -1.108
H -0.077 -2.257 -2.525
H 0.957 -0.829 -2.674

24
product, +14 kJ/mol relative to the reactant
C 1.376 0.675 2.289
C 0.841 1.212 1.010
O 0.254 0.446 0.206
O 1.044 2.468 0.810
C 0.819 -0.688 2.666
F -0.511 -0.651 2.722
F 1.174 -1.619 1.784
F 1.286 -1.030 3.854
H 2.461 0.605 2.192
H 1.160 1.389 3.082
H 0.710 2.791 -0.041
C -2.051 -0.848 -1.016
C -0.880 -0.272 -1.802
C -0.287 0.927 -1.101
C 0.189 -1.317 -2.100
H -1.722 -1.236 -0.053
H -2.493 -1.673 -1.569
H -2.828 -0.104 -0.847
H -1.037 1.682 -0.859
H -1.251 0.137 -2.747
H 0.559 1.347 -1.647
H 0.577 -1.751 -1.179
H -0.239 -2.125 -2.689
H 1.021 -0.895 -2.665

Changing bonds at start, saddle and product (Å; atoms numbered as listed): C14–H20 1.10, 1.63, 2.06; O3–C14 2.94, 2.07, 1.49; C13–H20 2.02, 1.17, 1.09